Reactions found by calculation (electronic energies, gas phase; closed-shell steps only; ±1.9 kJ/mol)

CC[C:1]#[C:2][CH2:3]c1ccccc1 → CC[C:1]1=[CH:2][CH:3]1c1ccccc1 (rearrangement): broken C3-H4; formed C1-C3, C2-H4; barrier 306 kJ/mol; ΔE = 68 kJ/mol